Lowest calculated barriers found (electronic energies, gas phase; reactants and products apart; closed-shell steps only; from a machine-learned potential, ±2 kJ/mol)

CC(Br)CC#N.Cl

| product | barrier (kJ/mol) | reaction energy (kJ/mol) |
|---|---|---|
| CC(Br)CC(=N)Cl | 147 | -18 |
| CC(Br)C/C=N\Cl | 354 | +96 |


FC(F)(F)CCBr

| product | barrier (kJ/mol) | reaction energy (kJ/mol) |
|---|---|---|
| Br.C=CC(F)(F)F | 268 | +97 |
| F.FC(F)=CCBr | 310 | +131 |
| F.FC1(F)CC1Br | 431 | +182 |
| FCC(F)(F)CBr | 486 | +60 |


C#CCC(C)Br.FB(F)F

| product | barrier (kJ/mol) | reaction energy (kJ/mol) |
|---|---|---|
| CC(Br)C/C(F)=C/B(F)F | 128 | -2 |


CC/N=C/[SiH]1CC1

| product | barrier (kJ/mol) | reaction energy (kJ/mol) |
|---|---|---|
| CCNC=[Si]1CC1 | 200 | +83 |